[1,3] shift of a group: 8 computed examples (electronic energies, gas phase; closed-shell steps only; from a machine-learned potential, ±0.6 kcal/mol)

(reaction energy; kcal/mol)
BrN=C=C1CON1>>N#CC1(Br)CON1  -43.5
FC1NC1=S>>N=C1SC1F  -10.4
CC(O)(Cl)/C=C/CN>>C/C(O)=C\C(Cl)CN  -0.5
CCC#C/N=C(\CC)OC>>CCC#CN(C)C(=O)CC  -13.5
C/C(F)=C(\F)OCO>>CC(F)(CO)C(=O)F  -31.7
CCCC(CN)=C(C)C>>C=C(CCC)C(C)(C)N  -1.4
N#C/N=C(\C=O)CN>>N#CN=C=COCN  +30.8
CCP(C)C=N>>CC/P=C/NC  +7.1